Computed reactions and their energies (gas phase, electronic energies; products apart; ±0.6 kcal/mol)

From C=C1CCC(NP)O1

| product | reaction energy (kcal/mol) |
|---|---|
| CC(=O)CC/C=N/P | -1.7 |
| C=C(O)CC/C=N/P | 7.9 |
| C=C(CCC=N)OP | 8.2 |
| C=C1CC=CO1.NP | 22.9 |